Addition, calculated (gas phase, no zero-point energy; relative to separate molecules; closed-shell steps only; ±0.8 kcal/mol)

reaction energy in kcal/mol
NC(O)C=O.OC1=CN=CC1 | N[C@@H](O)C(=O)[C@@]1(O)C=NCC1 | -26.5
C/N=C(\O)ON.C=C1ON(O)C1=C | C=C1ON(O)C1CO/C(=N\C)ON | -13.1
C=C/N=C/O.CCN=O | C=CN(C=O)N(O)CC | -14.7
C=CBOC.O=C1N=CC1=S | C=C(BOC)C1N=C(O)C1=S | -24.4
Cc1cc(Cl)sn1.O=Nc1cnsc1 | O=N[C@@H]1C=NS[C@H]1Cc1cc(Cl)sn1 | -0.5
CN=C=C=NN.C[C@@H]1[C@H]2[C@@H](O)N21 | C/N=C(/C=N/N)[C@@]12[C@@H](C)N1[C@@H]2O | -55.6
CC(CO)OCl.C[SiH2]C#CO | C[SiH2]/C=C(\O)OCC(C)OCl | -39.5
CC#CC1CO1.OC=C=C(O)Br | CC(=C\C1CO1)/C(C=O)=C(/O)Br | -71.0